Computed barriers and reaction energies (gas phase, electronic energies; products apart; machine-learned potential)

BrC/N=C/C1=[CH:1][CH2:2]C=C1>>BrC/N=C/C1=CC=[CH:2][CH2:1]1
broken C2-H3; formed C1-H3
activation energy 117 ± 3 kJ/mol   ΔE = -7 ± 3 kJ/mol

C(/[OH:1])=[N:2]\C1CS1>>C(=[O:1])[NH:2]C1CS1
broken O1-H3; formed N2-H3
activation energy 159 ± 2 kJ/mol   ΔE = -33 ± 2 kJ/mol

O/C=N/[CH:1]1C[S:2]1>>OC=[N+]=[CH:1]C[S-:2]
broken C1-S2
activation energy 212 ± 9 kJ/mol   ΔE = 209 ± 9 kJ/mol

O/C=N/[CH:1]1[CH2:2][S:3]1>>O/C=N/[CH2:1][CH:2]=[S:3]
broken C1-S3, C2-H4; formed C1-H4
activation energy 221 ± 2 kJ/mol   ΔE = 21 ± 2 kJ/mol

O/C=N/[CH:1]1S[CH2:2]1>>O/C=N/[CH-:1][S+]=[CH2:2]
broken C1-C2
activation energy 225 ± 2 kJ/mol   ΔE = 147 ± 2 kJ/mol

O/[CH:1]=N/[CH:2]1[CH2:3][S:4]1>>O[CH2:1]/N=[CH:2]\[CH:3]=[S:4]
broken C2-S4, C3-H5; formed C1-H5
activation energy 226 ± 2 kJ/mol   ΔE = 73 ± 2 kJ/mol

O/C=N/[CH:1]1[CH2:2][S:3]1>>O/C=N/[C:1](=[CH2:2])[SH:3]
broken C1-H4, C2-S3; formed S3-H4
activation energy 264 ± 9 kJ/mol   ΔE = 4 ± 2 kJ/mol

COCC(N(C)O)([SH:1])[N:2](C)C>>COCC(N(C)O)([S-:1])[NH+:2](C)C
broken S1-H3; formed N2-H3
activation energy 123 ± 3 kJ/mol   ΔE = 36 ± 3 kJ/mol

COCC(N(C)C)([SH:1])[N:2](C)[OH:3]>>COCC1(N(C)C)[S:1][N:2]1C.[OH2:3]
broken S1-H4, N2-O3; formed S1-N2, O3-H4
activation energy 206 ± 9 kJ/mol   ΔE = -47 ± 3 kJ/mol

C[CH:1](C)[C:2]1([Br:3])CS1>>C[C:1](C)=[C:2]1CS1.[BrH:3]
broken C1-H4, C2-Br3; formed Br3-H4
activation energy 205 ± 2 kJ/mol   ΔE = 101 ± 2 kJ/mol

CC(C)[C:1]1(Br)[CH2:2][S:3]1>>CC(C)/[C:1](Br)=[CH:2]\[SH:3]
broken C1-S3, C2-H4; formed S3-H4
activation energy 216 ± 9 kJ/mol   ΔE = 9 ± 2 kJ/mol

C[CH:1](C)[C:2]1(Br)C[S:3]1>>C[C:1](C)=[C:2](Br)C[SH:3]
broken C1-H4, C2-S3; formed S3-H4
activation energy 251 ± 9 kJ/mol   ΔE = 7 ± 2 kJ/mol

C[CH:1](C)[C:2]1(Br)[CH2:3][S:4]1>>C[CH:1](C)[CH2:3][C:2](Br)=[S:4]
broken C1-C2, C3-S4; formed C1-C3
activation energy 308 ± 9 kJ/mol   ΔE = -4 ± 2 kJ/mol